Easiest computed reactions found for CC(=O)[Si](C)(C)C, by partner (electronic energies, gas phase; reactants and products apart; closed-shell steps only; from a machine-learned potential, ±0.7 kcal/mol)

barrier and reaction energy in kcal/mol
dimethylborane → CB(C)OC(C)[Si](C)(C)C   2.1   -54.9
formic acid → CC(O)(OC=O)[Si](C)(C)C   7.3   -11.0
methanethiol → CC=O.CS[Si](C)(C)C   49.2   -19.3
trimethylphosphine → CP(C)CC(C)(O)[Si](C)(C)C   75.5   -12.4
cyclopentadiene → CC(O)(C1C=CC=C1)[Si](C)(C)C   28.2   -11.9
vinyl alcohol → CC(O)(CC=O)[Si](C)(C)C   14.4   -22.7